Computed barriers for different R in [R]N1C=CC=CC1 (gas phase, electronic energies; closed-shell steps only; lowest routes found; ±0.6 kcal/mol)

R = difluoromethyl: FC(F)N1C=CC=CC1 → FC(F)N1[C@@H]2C=CC[C@@H]21

barrier, kcal/mol
NC(=O)N1C=CC=CC1 → NC(=O)N1[C@@H]2C=CC[C@@H]21: 67.1
CC(C)(C)N1C=CC=CC1 → CC(C)(C)N1[C@@H]2C=CC[C@@H]21: 70.2
CP(C)N1C=CC=CC1 → CP(C)N1[C@@H]2C=CC[C@@H]21: 70.3
C=C(C)N1C=CC=CC1 → C=C(C)N1[C@@H]2C=CC[C@@H]21: 71.0
CC(=O)N1C=CC=CC1 → CC(=O)N1[C@@H]2C=CC[C@@H]21: 71.9
ClCN1C=CC=CC1 → ClCN1[C@@H]2C=CC[C@@H]21: 72.0
[SiH3]N1C=CC=CC1 → [SiH3]N1[C@@H]2C=CC[C@@H]21: 72.1
FC(F)N1C=CC=CC1 → FC(F)N1[C@@H]2C=CC[C@@H]21: 72.2
N#CCN1C=CC=CC1 → N#CCN1[C@@H]2C=CC[C@@H]21: 72.2
CC(C)N1C=CC=CC1 → CC(C)N1[C@@H]2C=CC[C@@H]21: 72.4
C#CCN1C=CC=CC1 → C#CCN1[C@@H]2C=CC[C@@H]21: 72.4
C1=CCN(C2CCC2)C=C1 → C1=C[C@@H]2[C@H](C1)N2C1CCC1: 72.7
O=CN1C=CC=CC1 → O=CN1[C@@H]2C=CC[C@@H]21: 73.2
COCN1C=CC=CC1 → COCN1[C@@H]2C=CC[C@@H]21: 73.4
CC#CN1C=CC=CC1 → CC#CN1[C@@H]2C=CC[C@@H]21: 73.5
CN(C)N1C=CC=CC1 → CN(C)N1[C@@H]2C=CC[C@@H]21: 73.7